Calculated reactions, lowest barriers found (gas phase, no zero-point energy; relative to the pair in contact; products in contact)

C/N=C/OC(C)=O.O=N[O-]
→ C=NC(N=O)OC(C)=O.[OH-]: ΔE = 33.1 ± 0.7 kcal/mol   Ea = 46.8 ± 0.7 kcal/mol
→ C=NC([O-])OC(C)=O.N=O: ΔE = 11.8 ± 2.1 kcal/mol   Ea = 47.8 ± 0.8 kcal/mol
→ C#N.CC(=O)[O-].CON=O: ΔE = 0.0 ± 0.7 kcal/mol   Ea = 84.7 ± 0.7 kcal/mol